Calculated reaction energies (gas phase, electronic energies; relative to separate molecules; ±0.02 eV)

reactant: BO.C=CC(=O)CF
product: C/C=C(/CF)OBO
reaction energy: -2.40 eV

reactant: BO.C=CC(=O)CF
product: C=CC(CF)OBO
reaction energy: -2.22 eV

reactant: BO.C=CC(=O)CF
product: CC(BO)C(=O)CF
reaction energy: -1.60 eV

reactant: BO.C=CC(=O)CF
product: OBC/C=C(\O)CF
reaction energy: -1.20 eV